Calculated relative energies of isomers, kcal/mol (gas phase, electronic energies; best shapes found; ±2 kcal/mol)

C=NC#C/C(=C\C#N)N(C)N  0.0
C=NC1=[N+]=C=CC(N(C)[NH-])=C1  11.5
C=NC1=C=C([N+](C)=N)C=C[N-]1  12.3
C=Nc1cc(N(C)N)c#cn1  19.9
C=NC1=C2C(=C2N(C)N)C=N1  29.7
C=NC1=C=C(N(C)N)C=C=N1  35.6